Easiest reactions found, calculated (gas phase, electronic energies; ±0.6 kcal/mol)

**CCC1=CO[C@@H]2S[C@H]12**

| product | barrier (kcal/mol) | reaction energy (kcal/mol) | kind |
|---|---|---|---|
| CCC1=COC(=S)C1 | 39.0 | -10.2 |  |
| CCc1cocc1S | 41.2 | -12.6 |  |